Calculated reactions, lowest barriers found (electronic energies, gas phase; products apart; closed-shell steps only)

reactant: CCC(N)C(C)(C)N
product: C=C(C)C(N)CC.N
barrier: 313 ± 2 kJ/mol
reaction energy: 66 ± 2 kJ/mol

reactant: CCC(N)C(C)(C)N
product: C/C=C/C(C)(C)N.N
barrier: 329 ± 2 kJ/mol
reaction energy: 60 ± 2 kJ/mol

reactant: CCC(N)C(C)(C)N
product: CC(C)=N.CCCN
barrier: 420 ± 2 kJ/mol
reaction energy: 73 ± 2 kJ/mol

reactant: CCC(N)C(C)(C)N
product: CC.CC(C)(N)C=N
barrier: 423 ± 2 kJ/mol
reaction energy: 69 ± 2 kJ/mol

reactant: CCC(N)C(C)(C)N
product: C.C=C(N)C(N)CC
barrier: 423 ± 2 kJ/mol
reaction energy: 62 ± 2 kJ/mol

reactant: CCC(N)C(C)(C)N
product: CC(C)N.CCC=N
barrier: 432 ± 2 kJ/mol
reaction energy: 81 ± 2 kJ/mol

reactant: CCC(N)C(C)(C)N
product: C.CC/C(N)=C(/C)N
barrier: 434 ± 9 kJ/mol
reaction energy: 68 ± 2 kJ/mol

reactant: CCC(N)C(C)(C)N
product: C/C=C\N.CC(C)N
barrier: 460 ± 2 kJ/mol
reaction energy: 88 ± 2 kJ/mol